Lowest calculated barriers found (gas phase, electronic energies; reactants and products apart; closed-shell steps only; machine-learned potential)

reaction, barrier, reaction energy (kcal/mol)
OCN/C(=C/Cl)CO>>C=O.N=C(CO)CCl  32.9 ± 0.6  11.6 ± 0.6
OCN/C(=C/Cl)CO>>C=O.N/C(=C/Cl)CO  48.4 ± 0.6  16.9 ± 0.6
OCN/C(=C/Cl)CO>>C=N/C(=C/Cl)CO.O  61.2 ± 0.6  14.1 ± 0.6
C[C@H](OO)C(=S)[C@H]1CN(C)N1>>C=NC.CC(OO)C(=S)C=N  46.2 ± 2.1  -7.5 ± 0.8
CC1C=NC(=C=O)C(F)=C1>>Cc1cnc(C=O)c(F)c1  60.0 ± 0.8  -30.8 ± 0.7
CC1C=NC(=C=O)C(F)=C1>>O=C=C1N=C[C@@H]2C[C@@]1(F)C2  76.0 ± 0.8  9.0 ± 0.7
CC1C=NC(=C=O)C(F)=C1>>CC1[C]NC(=C=O)C(F)=C1  82.2 ± 0.7  42.1 ± 0.7
CC1C=NC(=C=O)C(F)=C1>>O=CC1=C(F)[C@H]2C[C@H]2C=N1  85.0 ± 2.1  4.6 ± 0.7
CN1CC(N(C)[SiH3])=C=CS1>>CN1C/C(=[N+](\C)[SiH2-])C=CS1  19.3 ± 0.7  -2.5 ± 0.7
CN1CC(N(C)[SiH3])=C=CS1>>C=NC.CN([SiH3])C#CC=S  40.2 ± 0.7  17.9 ± 0.7
CN1CC(N(C)[SiH3])=C=CS1>>C#C/C(=C\N(C)S)N(C)[SiH3]  61.1 ± 2.1  10.3 ± 0.7
C=C(C)C1CC1.NCC#CSN>>C=C(C/C(=C/CN)SN)C1CC1  32.7 ± 0.8  -37.6 ± 0.8
C=C=C1NCC1(C)C>>C=C(C)CNC#CC  52.3 ± 0.6  0.3 ± 0.6
C=C=C1NCC1(C)C>>C=C1C(=N)CC1(C)C  67.2 ± 2.1  -23.8 ± 0.6
CCC1(N=N)CN1>>C=[NH+][C-](CC)N=N  39.8 ± 0.5  7.4 ± 0.5
CCC1(N=N)CN1>>C=N/C(CC)=N\N  42.2 ± 0.5  -15.6 ± 0.5
CCC1(N=N)CN1>>CC/C(C=N)=N/N  43.3 ± 0.5  -21.1 ± 0.5
C/C(S)=C\C#N.CN[SiH2]C#N>>CN[SiH2]C(=N)C(C#N)C(C)=S  22.6 ± 0.8  7.1 ± 0.8
C/C(S)=C\C#N.CN[SiH2]C#N>>CN[SiH2]/C=N/C(C#N)C(C)=S  36.7 ± 0.8  15.9 ± 0.8